[1,5] hydrogen shift: 5 computed examples (electronic energies, gas phase; closed-shell steps only; from a machine-learned potential)

(barrier, reaction energy; kcal/mol)
C/C=C1\N=C=CC1(C)NO | C/C=C1\[N-]C=CC1(C)[NH+]=O | 34.3 ± 2.1 | -38.2 ± 2.1
CC1=NC(=O)CC(=O)C1 | CC1=CC(=O)CC(O)=N1 | 66.3 ± 0.6 | -3.8 ± 0.6
C/C=C1\N=C=CC1(C)NO | C=CC1=NC=CC1(C)NO | 65.5 ± 2.1 | -62.3 ± 2.1
C=C1CC(C=O)=NC1C | C=C1C/C(=C\O)N=C1C | 86.2 ± 0.6 | -0.2 ± 0.6
C=C(C)C1=C(C)N=CC1 | C=C1N=CCC1=C(C)C | 39.6 ± 0.6 | 2.3 ± 0.6